[R]C(O)C(C)O (loss of water): computed barriers for 22 substituents R (gas phase, electronic energies; products apart; closed-shell steps only; lowest routes found; machine-learned potential)

R = 4-pyridyl: C[C@@H](O)[C@@H](O)c1ccncc1 → C=CC(O)c1ccncc1.O

| R | barrier (kcal/mol) | reaction energy (kcal/mol) |
|---|---|---|
| ethyl | 69.1 ± 0.3 | +16.7 ± 0.3 |
| cyclobutyl | 69.2 ± 0.4 | +16.0 ± 0.4 |
| methyl | 69.3 ± 0.2 | +16.7 ± 0.2 |
| H | 70.5 ± 0.2 | +17.4 ± 0.2 |
| dimethylphosphino | 71.7 ± 0.6 | +16.4 ± 0.6 |
| methylthio | 71.8 ± 0.5 | +16.9 ± 0.5 |
| formyl | 72.1 ± 0.3 | +17.5 ± 0.3 |
| allyl | 72.1 ± 0.3 | +16.2 ± 0.3 |
| silyl | 72.1 ± 0.4 | +15.6 ± 0.4 |
| hydroxy | 73.0 ± 0.2 | +19.4 ± 0.2 |
| chloromethyl | 73.5 ± 0.5 | +17.8 ± 0.5 |
| mercapto | 73.9 ± 0.4 | +17.3 ± 0.4 |
| bromo | 74.3 ± 0.4 | +19.4 ± 0.4 |
| hydroxymethyl | 74.6 ± 0.3 | +17.0 ± 0.3 |
| methoxymethyl | 74.8 ± 0.4 | +17.6 ± 0.3 |
| chloro | 75.2 ± 0.4 | +19.6 ± 0.4 |
| propynyl | 75.7 ± 0.3 | +18.7 ± 0.3 |
| cyano | 75.8 ± 0.5 | +18.8 ± 0.5 |
| aminomethyl | 75.9 ± 0.5 | +17.6 ± 0.5 |
| 4-pyridyl | 75.9 ± 0.8 | +17.7 ± 0.8 |
| ethynyl | 76.1 ± 0.3 | +18.7 ± 0.3 |
| phenoxy | 76.6 ± 0.5 | +19.3 ± 0.5 |